Isomers, calculated energies in kJ/mol (gas phase, electronic energies; best shapes found)

| isomer | energy |
|---|---|
| C=C=C(Cl)C/N=C/C | 0 |
| C#CC(Cl)CNC=C | 21 ± 2 |
| C=NC(C)CC#CCl | 34 ± 2 |
| CC1C=C=C(Cl)CN1 | 41 ± 2 |

| isomer | energy |
|---|---|
| FC1OC=COC1=P | 0 |
| F[C@@]12O[C@H]3CO[C@@H]1P32 | 36 ± 2 |
| O=C(F)C1=[PH]=CCO1 | 95 ± 9 |
| C=COC1(F)PC1=O | 99 ± 2 |
| F[C-]1[O+]=CCOC1=P | 170 ± 9 |
| F[C@@H]1O[C@@H]2COC1=P2 | 212 ± 9 |
| FC1=C2OCC(O1)P2 | 228 ± 2 |

| isomer | energy |
|---|---|
| C=C(C)C(N)=S | 0 |
| C=C(C)C(=N)S | 43 ± 2 |
| CC1(C)SC1=N | 57 ± 2 |
| CC1=C(S)NC1 | 129 ± 2 |

| isomer | energy |
|---|---|
| C=C1SC[SiH](CC)S1 | 0 |
| CCC(=S)S[SiH]1CC1 | 120 ± 2 |
| C=C(SC)S[SiH]1CC1 | 166 ± 2 |
| C/[S+]=C1/CCC[SiH-]S1 | 190 ± 2 |
| C=[SiH]CCC(=S)SC | 210 ± 2 |
| C/[S+]=C(/C)S[Si-]1CC1 | 254 ± 2 |